Isomers, calculated energies in kcal/mol (gas phase, electronic energies; best shapes found; ±0.6 kcal/mol)

| isomer | energy |
|---|---|
| NC1=NCNNC1N | 0.0 |
| C=NNC(N)C(=N)N | 4.7 |
| N=C1NCNNC1N | 5.5 |
| N=C/C(N)=N\CNN | 14.8 |
| C=N/C(N)=C(/N)NN | 18.8 |
| C=N[C@H](N)[C@@H](N)N=N | 25.4 |
| N[C]N1CNNC1N | 31.3 |
| NC1=NCN[N-]C1[NH3+] | 58.2 |

---

| isomer | energy |
|---|---|
| C=C/C(N)=N/OCC | 0.0 |
| C=CC(=N)NOCC | 12.2 |
| CCON1CC=C1N | 29.6 |
| C=C=C(N)NOCC | 37.3 |

---

| isomer | energy |
|---|---|
| C/C=C(C)\C=C(\Cl)CO | 0.0 |
| C[C@H]1C/C1=C\[C@H](Cl)CO | 17.4 |
| C[C@H]1C[C@H]1[C@H]1OC[C@H]1Cl | 19.4 |

---

| isomer | energy |
|---|---|
| N#C/C(N)=C\C(F)Cl | 0.0 |
| N=C1C(N)=CC1(F)Cl | 13.5 |
| N=CC(=N)/C=C(\F)Cl | 19.0 |
| N=C=C(N)/C=C(\F)Cl | 32.8 |
| NC1(/C=C(\F)Cl)C=N1 | 44.5 |

---

| isomer | energy |
|---|---|
| CN(CO)N(O)C(=O)CF | 0.0 |
| CN1COC(CF)(NO)O1 | 21.6 |
| CN(CO)O/C(CF)=N/O | 24.4 |

---

| isomer | energy |
|---|---|
| NC1CC(=O)CCS1 | 0.0 |
| NCC1SCCC1=O | 2.5 |
| N/C=C/C(=O)CCS | 9.6 |
| N=CCC(=O)CCS | 16.4 |
| N=C/C=C(/O)CCS | 22.1 |